Computed activation energies (gas phase, no zero-point energy; closed-shell steps only)

CCCC(=O)C(C)(C)N
→ CC/C=C(\O)C(C)(C)N: barrier 310 ± 3 kJ/mol
→ CC(C)(N)C1CCCO1: barrier 415 ± 9 kJ/mol

---

O=C=C1NOCCS1
→ N=C(C=O)SCC=O: barrier 123 ± 2 kJ/mol
→ N=C1SCCOC1=O: barrier 146 ± 9 kJ/mol

---

CN/C(C)=C\P
→ C/N=C(\C)CP: barrier 180 ± 2 kJ/mol
→ C/N=C(\C)C=P.[H][H]: barrier 211 ± 2 kJ/mol
→ C=[NH+][C-](C)CP: barrier 341 ± 2 kJ/mol

---

C[C@]12CNO[C@@]1(N)N2
→ CC1(N)CNOC1=N: barrier 131 ± 2 kJ/mol
→ CC1(C[NH2+][O-])N=C1N: barrier 166 ± 3 kJ/mol
→ CC1(CNO)NC1=N: barrier 254 ± 2 kJ/mol
→ CC1CNOC(=N)N1: barrier 366 ± 3 kJ/mol

---

C=C(C)C(C)CON(C)C
→ C=C(C)C(C)CO.C=NC: barrier 247 ± 3 kJ/mol
→ C=C(C)C(=C)C.CN(C)O: barrier 279 ± 3 kJ/mol
→ C=C1COCC1C.CNC: barrier 306 ± 9 kJ/mol

---

C[C@H]1N(C)OCO[C@]1(N)F
→ CC1C(=N)OCON1C.F: barrier 146 ± 3 kJ/mol
→ CN[C@H](C)[C@@](N)(F)OC=O: barrier 240 ± 9 kJ/mol
→ C=N[C@H](C)[C@@](N)(F)OCO: barrier 248 ± 3 kJ/mol
→ CN(C)[C@H]1OCO[C@]1(N)F: barrier 331 ± 3 kJ/mol